Calculated reactions, lowest barriers found (electronic energies, gas phase; products apart; machine-learned potential, ±2 kJ/mol)

**C[C@H](O)[C@@H](C=N)C=S**
  CC=O.N=C/C=C/S   activation energy 145 kJ/mol; energy change 52 kJ/mol
  C#N.CC(O)/C=C/S   activation energy 153 kJ/mol; energy change 49 kJ/mol
  CC=O.N/C=C\C=S   activation energy 172 kJ/mol; energy change 6 kJ/mol
  C=CO.N=C/C=C\S   activation energy 177 kJ/mol; energy change 94 kJ/mol
  C/C=C(/C=N)C=S.O   activation energy 239 kJ/mol; energy change 36 kJ/mol
  CC(O)/C(C=N)=C/S   activation energy 251 kJ/mol; energy change -18 kJ/mol
  C=CC(C=N)C=S.O   activation energy 315 kJ/mol; energy change 76 kJ/mol
  C[C@@H]1OSC[C@@H]1C=N   activation energy 317 kJ/mol; energy change 7 kJ/mol
**CCC1(C)C=CN1**
  CC/C(C)=C/C=N   activation energy 124 kJ/mol; energy change -81 kJ/mol
  CC/C(C)=C\C=N   activation energy 124 kJ/mol; energy change -81 kJ/mol
  C=C.CC1=CCN1   activation energy 277 kJ/mol; energy change 111 kJ/mol